Lowest calculated barriers found (gas phase, electronic energies; products apart, ions in contact; closed-shell steps only)

CS(=O)(=O)CC1CC1
1. C=S(=O)(O)CC1CC1; barrier 62.9 ± 0.6 kcal/mol   reaction energy 46.6 ± 0.6 kcal/mol  ([1,3] hydrogen shift)
2. CS(=O)(O)=CC1CC1; barrier 63.7 ± 0.6 kcal/mol   reaction energy 48.4 ± 0.6 kcal/mol  ([1,3] hydrogen shift)
3. C=C(C)CS(C)(=O)=O; barrier 74.5 ± 2.1 kcal/mol   reaction energy -7.2 ± 0.6 kcal/mol
4. C=CCOS(=C)(C)=O; barrier 90.6 ± 0.6 kcal/mol   reaction energy 50.6 ± 0.6 kcal/mol

---

CS(=O)(=O)CS(C)(=O)=O
1. CS(=O)(=O)C=S(C)(=O)O; barrier 58.1 ± 0.7 kcal/mol   reaction energy 32.8 ± 0.7 kcal/mol  ([1,3] hydrogen shift)
2. C=S(C)(=O)OS(C)(=O)=O; barrier 70.6 ± 0.6 kcal/mol   reaction energy 40.4 ± 0.7 kcal/mol  ([1,3] shift of a group)
3. C=S(=O)(O)CS(C)(=O)=O; barrier 72.4 ± 0.6 kcal/mol   reaction energy 50.4 ± 0.6 kcal/mol  ([1,3] hydrogen shift)
4. CS1(=O)(O)CS(=O)(=O)C1; barrier 76.5 ± 0.7 kcal/mol   reaction energy 61.7 ± 0.7 kcal/mol

---

C=C(C)CS(C)(=O)=O
1. C=C(C)COS(C)=O; barrier 48.4 ± 0.6 kcal/mol   reaction energy 13.6 ± 0.6 kcal/mol  ([2,3] sigmatropic shift)
2. C=C(C)C=S(C)(=O)O; barrier 65.6 ± 0.6 kcal/mol   reaction energy 41.8 ± 0.6 kcal/mol  ([1,3] hydrogen shift)
3. C[C@@H]1C[C@H]1S(C)(=O)=O; barrier 76.2 ± 0.6 kcal/mol   reaction energy 4.7 ± 0.6 kcal/mol
4. CC(C)=CS(C)(=O)=O; barrier 80.2 ± 0.6 kcal/mol   reaction energy 0.3 ± 0.6 kcal/mol  ([1,3] hydrogen shift)
5. C=C1CS(C)(=O)(O)C1; barrier 87.6 ± 0.6 kcal/mol   reaction energy 62.0 ± 0.6 kcal/mol

---

CS(=O)CS(C)(=O)=O
1. C[S+](O)C=S(C)(=O)[O-]; barrier 45.4 ± 0.6 kcal/mol   reaction energy 20.8 ± 0.6 kcal/mol  ([1,3] hydrogen shift)
2. [CH2-][S+](O)CS(C)(=O)=O; barrier 51.3 ± 0.6 kcal/mol   reaction energy 29.4 ± 0.6 kcal/mol  ([1,3] hydrogen shift)
3. C=[S+]C.CS(=O)(=O)[O-]; barrier 54.7 ± 0.6 kcal/mol   reaction energy 10.7 ± 0.6 kcal/mol
4. CS(=O)C=S(C)(=O)O; barrier 56.7 ± 0.6 kcal/mol   reaction energy 38.2 ± 0.6 kcal/mol  ([1,3] hydrogen shift)
5. C=S(C)(=O)O.C=S=O; barrier 63.4 ± 0.6 kcal/mol   reaction energy 58.7 ± 0.6 kcal/mol
6. C=S(=O)(O)CS(C)=O; barrier 64.7 ± 0.6 kcal/mol   reaction energy 41.5 ± 0.6 kcal/mol  ([1,3] hydrogen shift)
7. [CH2-][S+]1CS(C)(=O)(O)O1; barrier 79.5 ± 0.6 kcal/mol   reaction energy 74.0 ± 0.7 kcal/mol

---

CC(C)CS(C)(=O)=O
1. C=S(=O)(O)CC(C)C; barrier 62.5 ± 0.6 kcal/mol   reaction energy 46.8 ± 0.6 kcal/mol  ([1,3] hydrogen shift)
2. CC(C)C=S(C)(=O)O; barrier 64.2 ± 0.6 kcal/mol   reaction energy 48.1 ± 0.6 kcal/mol  ([1,3] hydrogen shift)
3. C=CC.C=S(C)(=O)O; barrier 86.5 ± 0.6 kcal/mol   reaction energy 70.8 ± 0.6 kcal/mol  (loss of propene)
4. CCC(C)OS(C)=O; barrier 87.3 ± 0.6 kcal/mol   reaction energy 10.3 ± 0.6 kcal/mol
5. C=S(C)(=O)OC(C)C; barrier 92.0 ± 0.6 kcal/mol   reaction energy 51.5 ± 0.6 kcal/mol  ([1,3] shift of a group)

---

CP(C)CS(C)(=O)=O
1. C=S(C)(=O)OP(C)C; barrier 56.7 ± 0.6 kcal/mol   reaction energy 37.7 ± 0.6 kcal/mol  ([1,3] shift of a group)
2. CP(C)C=S(C)(=O)O; barrier 59.9 ± 0.6 kcal/mol   reaction energy 40.5 ± 0.6 kcal/mol  ([1,3] hydrogen shift)
3. C=S(=O)(O)CP(C)C; barrier 63.6 ± 0.6 kcal/mol   reaction energy 47.6 ± 0.6 kcal/mol  ([1,3] hydrogen shift)
4. C=PC.C=S(C)(=O)O; barrier 71.5 ± 0.6 kcal/mol   reaction energy 77.4 ± 0.6 kcal/mol
5. CCP(C)OS(C)=O; barrier 71.8 ± 0.6 kcal/mol   reaction energy -2.5 ± 0.6 kcal/mol
6. CP1CS(C)(=O)(O)C1; barrier 80.3 ± 0.6 kcal/mol   reaction energy 60.3 ± 0.6 kcal/mol